Calculated reactions and barriers (gas phase, no zero-point energy; relative to separate molecules; machine-learned potential, ±0.03 eV)

C1=[CH:3]C[CH:4]=C1.CC(=O)O[CH:1]=[NH:2]>>CC(=O)O[C@@H:1]1[NH:2][C@@H:3]2C=C[C@H:4]1C2
formed C1–C4, N2–C3
barrier 1.09 eV, reaction energy -0.65 eV

C1=[CH:3]C[CH:4]=C1.C[C:1](OC=N)=[O:2]>>C[C@:1]1(OC=N)[O:2][C@@H:3]2C=C[C@H:4]1C2
formed C1–C4, O2–C3
barrier 1.38 eV, reaction energy 0.10 eV

C1=[CH:2]C[CH:3]=C1.CC(=O)O[CH:1]=N>>CC(=O)O[C:1](=N)[CH:3]1C=C[CH2:2]C1
broken C1–H4; formed C1–C3, H4–C2
barrier 1.85 eV, reaction energy -0.98 eV

C1=C[CH:5]=[CH:4]C1.CC([O:2][CH:1]=N)=[O:3]>>CC(=[O:2])[O:3][C@@H:5]1C=CC[C@@H:4]1[CH:1]=N
broken C1–O2; formed C1–C4, O3–C5
barrier 2.04 eV, reaction energy -0.73 eV

C1=[CH:2]C[CH:3]=C1.N=COC(=O)[CH3:1]>>N=COC(=O)[CH2:1][CH:2]1C=C[CH2:3]C1
broken C1–H4; formed C1–C2, H4–C3
barrier 2.37 eV, reaction energy -0.76 eV